Calculated reactions, lowest barriers found (gas phase, no zero-point energy; relative to the pair in contact; products in contact; ±0.03 eV)

reactant: C=[N+]([O-])[O-].CS/C=C/O
product: C/[S+]=C\C(O)CN([O-])[O-]
reaction energy: 0.77 eV
barrier: 1.16 eV

reactant: C=[N+]([O-])[O-].CS/C=C/O
product: C/[S+]=C/C(O)CN([O-])[O-]
reaction energy: 0.78 eV
barrier: 1.22 eV

reactant: C=[N+]([O-])[O-].CS/C=C/O
product: C=[N+]([O-])OC.O/C=C/[S-]
reaction energy: 1.19 eV
barrier: 2.08 eV